Easiest reactions found, calculated (gas phase, no zero-point energy; reactants and products apart)

reactant: C=NC(C#CC(C)C)CO
product: C#N.CC(C)C=C=CCO
reaction energy: 5.0 ± 0.7 kcal/mol
barrier: 44.0 ± 0.7 kcal/mol

reactant: C=NC(C#CC(C)C)CO
product: C=NC=C=CC(C)C.C=O
reaction energy: 22.4 ± 0.7 kcal/mol
barrier: 48.2 ± 0.7 kcal/mol

reactant: C=NC(C#CC(C)C)CO
product: C/N=C/C#CC(C)C.C=O
reaction energy: 19.3 ± 0.7 kcal/mol
barrier: 50.2 ± 0.7 kcal/mol

reactant: C=NC(C#CC(C)C)CO
product: CC(C)C1=CC(CO)=NC1
reaction energy: -42.1 ± 0.7 kcal/mol
barrier: 72.0 ± 0.7 kcal/mol


reactant: CCOc1ncon1.CNCC(=N)O
product: CCOC1(NC(=O)CNC)N=CON1
reaction energy: -5.3 ± 1.0 kcal/mol
barrier: 24.0 ± 1.0 kcal/mol

reactant: CCOc1ncon1.CNCC(=N)O
product: CCOC1=NOC(/N=C(\O)CNC)N1
reaction energy: 2.2 ± 1.0 kcal/mol
barrier: 44.9 ± 1.0 kcal/mol


reactant: [BH3-][O+]=S(=O)(Cl)C[Si](C)(C)C
product: [BH3-]OS(=C)(Cl)=[O+][Si](C)(C)C
reaction energy: 17.4 ± 0.7 kcal/mol
barrier: 38.4 ± 0.7 kcal/mol

reactant: [BH3-][O+]=S(=O)(Cl)C[Si](C)(C)C
product: Cl.[BH3-][O+]=S(=O)=C[Si](C)(C)C
reaction energy: 31.1 ± 0.8 kcal/mol
barrier: 56.7 ± 0.7 kcal/mol

reactant: [BH3-][O+]=S(=O)(Cl)C[Si](C)(C)C
product: [BH3-][O+]=S(O)(Cl)=C[Si](C)(C)C
reaction energy: 36.9 ± 0.8 kcal/mol
barrier: 66.3 ± 0.7 kcal/mol


reactant: C=C(CC)C(N)F
product: C=C(C=N)CC.F
reaction energy: 11.8 ± 0.5 kcal/mol
barrier: 44.8 ± 0.5 kcal/mol

reactant: C=C(CC)C(N)F
product: CC[C@@]1(C)N[C@@H]1F
reaction energy: 14.2 ± 0.5 kcal/mol
barrier: 79.7 ± 2.1 kcal/mol

reactant: C=C(CC)C(N)F
product: C=CCC.N=CF
reaction energy: 21.6 ± 0.5 kcal/mol
barrier: 105.4 ± 0.5 kcal/mol


reactant: O=C1NC(O)S1.[C]1C=P[SiH2]O1
product: O=CNC(=O)SC1C=P[SiH2]O1
reaction energy: -75.7 ± 0.8 kcal/mol
barrier: -11.6 ± 0.8 kcal/mol


reactant: C=C(C#CC#CS)C=O
product: C=C(C#CC=C=S)C=O
reaction energy: -10.5 ± 0.6 kcal/mol
barrier: 42.2 ± 0.7 kcal/mol

reactant: C=C(C#CC#CS)C=O
product: SC#CC1=C=C2CC2O1
reaction energy: 71.9 ± 0.6 kcal/mol
barrier: 72.9 ± 0.6 kcal/mol

reactant: C=C(C#CC#CS)C=O
product: [O-]/C=C1/C#CC(=C=[SH+])C1
reaction energy: 85.1 ± 2.2 kcal/mol
barrier: 95.4 ± 2.1 kcal/mol

reactant: C=C(C#CC#CS)C=O
product: O=CC1=CC1=C=C=CS
reaction energy: 37.6 ± 0.6 kcal/mol
barrier: 96.0 ± 0.7 kcal/mol


reactant: ClC1CPN1.N=CC(=O)C=O
product: O=C/C([O-])=C/[NH2+]P1CC(Cl)N1
reaction energy: -13.5 ± 0.8 kcal/mol
barrier: 11.5 ± 0.8 kcal/mol

reactant: ClC1CPN1.N=CC(=O)C=O
product: N=CC(=O)[C@@H](O)N1PC[C@@H]1Cl
reaction energy: -22.7 ± 0.8 kcal/mol
barrier: 25.4 ± 0.8 kcal/mol

reactant: ClC1CPN1.N=CC(=O)C=O
product: N=CC(=O)COP1CC(Cl)N1
reaction energy: -40.6 ± 0.8 kcal/mol
barrier: 29.0 ± 0.8 kcal/mol


reactant: CNSSC.N[C@@H]1O[C@H]1F
product: CSSN(C)[C@@H](N)[C@@H](O)F
reaction energy: -35.6 ± 0.7 kcal/mol
barrier: 8.7 ± 0.7 kcal/mol

reactant: CNSSC.N[C@@H]1O[C@H]1F
product: CNSSC[C@@H](N)[C@@H](O)F
reaction energy: -40.3 ± 0.7 kcal/mol
barrier: 39.4 ± 0.7 kcal/mol

reactant: CNSSC.N[C@@H]1O[C@H]1F
product: CSSN(C)[C@@H](F)[C@H](N)O
reaction energy: -35.6 ± 0.7 kcal/mol
barrier: 44.4 ± 0.7 kcal/mol


reactant: CCCC(=C=C(C)Br)NC
product: CCCC(/C=C(/C)Br)=N\C
reaction energy: -12.8 ± 0.7 kcal/mol
barrier: 42.6 ± 0.7 kcal/mol

reactant: CCCC(=C=C(C)Br)NC
product: CCCC(/C=C(\C)Br)=N\C
reaction energy: -12.9 ± 0.7 kcal/mol
barrier: 48.6 ± 0.7 kcal/mol


reactant: C/C(=C(/O)Cl)C(C)C[SiH3]
product: CC(=C=O)C(C)C[SiH3].Cl
reaction energy: 11.3 ± 0.6 kcal/mol
barrier: 45.9 ± 0.6 kcal/mol

reactant: C/C(=C(/O)Cl)C(C)C[SiH3]
product: C/C=C(\C)C(=O)Cl.C[SiH3]
reaction energy: 0.3 ± 0.6 kcal/mol
barrier: 55.1 ± 0.7 kcal/mol

reactant: C/C(=C(/O)Cl)C(C)C[SiH3]
product: C.C/C(=C\C[SiH3])C(=O)Cl
reaction energy: -2.5 ± 0.6 kcal/mol
barrier: 58.6 ± 0.6 kcal/mol


reactant: CC1NC(=N)C(=O)C(=O)O1
product: CC1N=C(N)C(=O)C(=O)O1
reaction energy: -7.2 ± 0.7 kcal/mol
barrier: 47.9 ± 0.7 kcal/mol

reactant: CC1NC(=N)C(=O)C(=O)O1
product: C=COC(=O)C(=O)C(=N)N
reaction energy: 11.6 ± 0.7 kcal/mol
barrier: 72.0 ± 0.7 kcal/mol

reactant: CC1NC(=N)C(=O)C(=O)O1
product: CC(N)OC(=O)C(=O)C#N
reaction energy: 5.0 ± 0.7 kcal/mol
barrier: 75.1 ± 0.7 kcal/mol

reactant: CC1NC(=N)C(=O)C(=O)O1
product: CC(=O)NC(=N)C(O)=C=O
reaction energy: 12.8 ± 0.7 kcal/mol
barrier: 75.9 ± 0.8 kcal/mol

reactant: CC1NC(=N)C(=O)C(=O)O1
product: C[C@@H]1OC(=O)[C@]2(O)C(=N)N12
reaction energy: 27.6 ± 0.7 kcal/mol
barrier: 83.6 ± 0.7 kcal/mol

reactant: CC1NC(=N)C(=O)C(=O)O1
product: C.N=C1N=COC(=O)C1=O
reaction energy: 20.7 ± 0.7 kcal/mol
barrier: 103.9 ± 0.7 kcal/mol


reactant: C/C=C(\C)OC(F)(Cl)CO
product: CC[C@@]1(C)OC[C@@](F)(Cl)O1
reaction energy: -19.6 ± 0.7 kcal/mol
barrier: 53.1 ± 0.7 kcal/mol

reactant: C/C=C(\C)OC(F)(Cl)CO
product: C/C=C(\C)OC(O)(F)CCl
reaction energy: -10.5 ± 0.7 kcal/mol
barrier: 54.3 ± 0.7 kcal/mol

reactant: C/C=C(\C)OC(F)(Cl)CO
product: CCC(C)=O.O/C=C(\F)Cl
reaction energy: 10.3 ± 0.7 kcal/mol
barrier: 57.2 ± 0.7 kcal/mol

reactant: C/C=C(\C)OC(F)(Cl)CO
product: CCC(C)=O.O/C=C(/F)Cl
reaction energy: 10.3 ± 0.7 kcal/mol
barrier: 57.6 ± 0.7 kcal/mol

reactant: C/C=C(\C)OC(F)(Cl)CO
product: C/C=C(\C)Cl.O=C(F)CO
reaction energy: -5.8 ± 0.7 kcal/mol
barrier: 61.0 ± 0.7 kcal/mol

reactant: C/C=C(\C)OC(F)(Cl)CO
product: C[C@@H]1OC[C@](F)(Cl)O[C@H]1C
reaction energy: -16.4 ± 0.7 kcal/mol
barrier: 67.2 ± 0.7 kcal/mol